Lowest calculated barriers found (electronic energies, gas phase; products apart; machine-learned potential)

OC1=CCC1C=C=S
1. C=C/C(O)=C/C=C=S; energy change -14 ± 1 kcal/mol, Ea = 30 ± 1 kcal/mol  (ring opening)
2. C=C/C(O)=C\C=C=S; energy change -11 ± 1 kcal/mol, Ea = 38 ± 1 kcal/mol  (ring opening)
3. [OH+]=C1C=CC1/C=C/[S-]; energy change 33 ± 2 kcal/mol, Ea = 43 ± 1 kcal/mol  ([1,4] hydrogen shift)
4. O=C1[C@H]2CC(=S)[C@@H]1C2; energy change -26 ± 1 kcal/mol, Ea = 53 ± 1 kcal/mol
5. O=C=CCCC=C=S; energy change -12 ± 1 kcal/mol, Ea = 74 ± 1 kcal/mol

O=C(OCO)OCc1ccco1
1. C=O.O=C(O)OCc1ccco1; energy change 17 ± 1 kcal/mol, Ea = 24 ± 1 kcal/mol  (loss of formaldehyde)
2. C=C=CC(=O)COC(=O)OCO; energy change 27 ± 1 kcal/mol, Ea = 91 ± 1 kcal/mol

COC(=O)OCN
1. C=N.COC(=O)O; energy change 20 ± 1 kcal/mol, Ea = 27 ± 1 kcal/mol
2. C=O.COC(N)=O; energy change 16 ± 1 kcal/mol, Ea = 53 ± 1 kcal/mol  (loss of formaldehyde)
3. CO.O=C=O.[CH]N; energy change 57 ± 1 kcal/mol, Ea = 58 ± 1 kcal/mol
4. COC1(O)NCO1; energy change 35 ± 1 kcal/mol, Ea = 71 ± 1 kcal/mol
5. CO.O=C1NCO1; energy change 31 ± 1 kcal/mol, Ea = 72 ± 1 kcal/mol  (loss of methanol)
6. COCN.O=C=O; energy change 1 ± 1 kcal/mol, Ea = 73 ± 1 kcal/mol  (loss of carbon dioxide)
7. NCOC1(O)CO1; energy change 40 ± 1 kcal/mol, Ea = 90 ± 1 kcal/mol

CN(C)C(O)(F)F
1. CN(C)C(=O)F.F; energy change -4 ± 1 kcal/mol, Ea = 27 ± 1 kcal/mol  (loss of hydrogen fluoride)
2. CNC.O=C(F)F; energy change 16 ± 1 kcal/mol, Ea = 34 ± 1 kcal/mol  (loss of dimethylamine)
3. C[NH+](C)C([O-])(F)F; energy change 7 ± 1 kcal/mol, Ea = 34 ± 1 kcal/mol  ([1,3] hydrogen shift)
4. C=NC.O=C(F)F.[H][H]; energy change 46 ± 1 kcal/mol, Ea = 65 ± 1 kcal/mol
5. C/N=C(/O)F.CF; energy change 23 ± 1 kcal/mol, Ea = 99 ± 1 kcal/mol  (loss of fluoromethane)